Calculated reaction path (gas phase, electronic energies; ±0.5 kcal/mol)

C=C(P)OC(=S)Cl → C=C=P.O=C(S)Cl

11
reactant, positions in Å
C 0.87 1.61 -0.17
C 0.51 0.33 -0.18
P 0.89 -0.81 -1.55
O -0.04 -0.19 1.01
C -1.35 -0.43 1.04
S -2.45 -0.09 -0.08
Cl -1.71 -1.19 2.55
H 1.36 2.03 -1.04
H 0.67 2.24 0.68
H 1.52 -1.78 -0.75
H -0.35 -1.48 -1.56

11
transition state, 39.5 kcal/mol above the reactant
C 1.62 1.15 0.18
C 0.83 0.33 -0.47
P 0.26 -0.33 -1.96
O -0.23 -0.25 1.09
C -1.45 -0.40 1.05
S -2.41 -1.09 -0.16
Cl -2.32 0.19 2.47
H 2.37 1.68 -0.39
H 1.54 1.29 1.24
H 0.84 -1.61 -1.78
H -1.13 -0.72 -1.30

11
product, 7.5 kcal/mol relative to the reactant
C 1.64 0.86 -0.42
C 1.20 0.13 -1.41
P 0.52 -0.68 -2.67
O -0.48 0.15 2.10
C -1.63 -0.03 1.87
S -2.38 -0.42 0.34
Cl -2.86 0.08 3.13
H 2.37 1.64 -0.59
H 1.29 0.69 0.59
H 1.44 -1.76 -2.66
H -1.22 -0.42 -0.34

Bond lengths, start to saddle to product (Å; atoms in order): C2-O4 1.41, 1.97, 3.89; P3-H11 1.41, 1.59, 2.92; S6-H11 2.92, 1.75, 1.34


C/C(F)=C/C=C\Cl → C[C@]1(F)C=C[C@@H]1Cl (ring closure (ring of 4))

13
reactant, positions in Å
C -1.96 -0.11 1.01
C -0.79 -0.11 0.09
F -1.14 0.18 -1.17
C 0.48 -0.38 0.39
C 1.60 -0.37 -0.54
C 1.96 0.60 -1.38
Cl 1.15 2.11 -1.51
H -2.42 0.87 1.02
H -1.65 -0.37 2.02
H -2.71 -0.83 0.68
H 0.67 -0.68 1.41
H 2.26 -1.24 -0.52
H 2.82 0.52 -2.02

13
transition state, 56.4 kcal/mol above the reactant
C -1.71 0.32 0.53
C -0.55 -0.37 -0.07
F -0.90 -1.03 -1.21
C 0.62 -0.80 0.63
C 1.67 -0.54 -0.21
C 1.27 0.52 -1.06
Cl 0.98 2.14 -0.43
H -1.80 1.32 0.07
H -1.54 0.47 1.59
H -2.63 -0.22 0.36
H 0.62 -1.15 1.65
H 2.62 -1.06 -0.29
H 1.62 0.62 -2.08

13
product, 5.2 kcal/mol relative to the reactant
C -1.43 0.53 0.41
C -0.40 -0.27 -0.33
F -1.03 -0.91 -1.40
C 0.51 -1.18 0.46
C 1.62 -0.48 0.16
C 0.91 0.45 -0.79
Cl 1.06 2.19 -0.45
H -1.88 1.26 -0.26
H -0.97 1.05 1.25
H -2.20 -0.14 0.78
H 0.31 -2.05 1.05
H 2.65 -0.54 0.45
H 1.12 0.31 -1.84

Bond lengths, start to saddle to product (Å; atoms in order): C2-C6 3.20, 2.26, 1.56